Loss of carbon dioxide, calculated (electronic energies, gas phase; closed-shell steps only; machine-learned potential)

barrier in kcal/mol
- CCN(C=S)C(=O)O → CCNC=S.O=C=O: 51.9 ± 0.6
- C=CCOC(=O)OCCCl → C=CCOCCCl.O=C=O: 57.4 ± 0.7
- C#CCOC(=O)OCCCl → C=C=COCCCl.O=C=O: 59.2 ± 0.7
- CC#CCOC(=O)OC → C=C=C(C)OC.O=C=O: 59.9 ± 0.4
- CCCOC(=O)OCC(C)C → CCCOCC(C)C.O=C=O: 70.9 ± 0.5
- COC(=O)OCCF → COCCF.O=C=O: 71.6 ± 0.6
- COC(=O)OCCl → COCCl.O=C=O: 71.7 ± 0.5
- COC(=O)OCF → COCF.O=C=O: 72.2 ± 0.5
- O=C(O)CCCNS → CCCNS.O=C=O: 76.4 ± 0.6
- O=C(O)CCOC(=O)OCS → CCOC(=O)OCS.O=C=O: 78.7 ± 0.8
- COC(=O)OCC(=O)O → COC(=O)OC.O=C=O: 80.6 ± 0.4
- COC(=O)OCC(C)C → CCC(C)CO.O=C=O: 105.0 ± 0.4